Computed reactions, easiest found (electronic energies, gas phase; relative to separate molecules; products apart, ions in contact)

reaction, reaction energy, barrier (kJ/mol)
BC.CO[N+](=O)[O-] >> CBOC.O=[NH+][O-]  -282 ± 2  70 ± 2
BC.CO[N+](=O)[O-] >> C[BH-]1CO[N+](=O)O1.[H][H]  -30 ± 2  123 ± 2
BC.CO[N+](=O)[O-] >> CBO.CON=O  -326 ± 2  137 ± 2
BC.CO[N+](=O)[O-] >> BOC.CON=O  -225 ± 2  156 ± 2
BC.CO[N+](=O)[O-] >> C=O.C[BH2-][OH+]N=O  -79 ± 2  185 ± 2
CP(C)C.O=[N+]([O-])OCF >> CP1(C)(C)ON(OCF)O1  -97 ± 3  66 ± 3
CP(C)C.O=[N+]([O-])OCF >> C[P+](C)(C)OCF.O=N[O-]  44 ± 9  71 ± 3
CP(C)C.O=[N+]([O-])OCF >> CP(C)(C)(OCF)ON=O  -191 ± 3  157 ± 9